Calculated reactions, lowest barriers found (electronic energies, gas phase; products apart; closed-shell steps only; ±2 kJ/mol)

From O=CC(CC(F)F)c1ccc(F)cc1

| product | barrier (kJ/mol) | reaction energy (kJ/mol) | kind |
|---|---|---|---|
| O/C=C(/CC(F)F)c1ccc(F)cc1 | 306 | 26 | [1,3] hydrogen shift |


From O=CCC(C=O)CCl

| product | barrier (kJ/mol) | reaction energy (kJ/mol) | kind |
|---|---|---|---|
| O[C@H]1OC=C[C@@H]1CCl | 178 | 2 |  |
| OC1CC(CCl)=CO1 | 189 | -2 |  |
| O[C@H]1OC=C[C@H]1CCl | 194 | 8 |  |
| O=C1CC(CCl)CO1 | 248 | -93 |  |
| C=C(C=O)CC=O.Cl | 253 | 58 | loss of hydrogen chloride |
| O=CC/C(=C/O)CCl | 294 | 26 | [1,3] hydrogen shift |
| O=CC/C(=C\O)CCl | 305 | 17 | [1,3] hydrogen shift |
| O=CCCC(Cl)C=O | 324 | 0 |  |